Computed reactions, easiest found (gas phase, electronic energies; products apart; machine-learned potential, ±0.5 kcal/mol)

CN[C@@](C)(N)[C@H](C)C=O
1. CNC(C)(N)/C(C)=C\O; barrier 45 kcal/mol, energy change 3 kcal/mol
2. C/N=C(/C)C(C)C=O.N; barrier 60 kcal/mol, energy change 12 kcal/mol  (loss of ammonia)
3. C=C(NC)C(C)C=O.N; barrier 73 kcal/mol, energy change 12 kcal/mol  (loss of ammonia)


FC1(S)CNC1
1. F.S=C1CNC1; barrier 47 kcal/mol, energy change 11 kcal/mol  (loss of hydrogen fluoride)
2. F.SC1=CNC1; barrier 62 kcal/mol, energy change 15 kcal/mol  (loss of hydrogen fluoride)
3. FC1=CNC1.S; barrier 76 kcal/mol, energy change 28 kcal/mol  (loss of hydrogen sulfide)